Isomers by computed energy, eV (gas phase, no zero-point energy; best shapes found; ±0.03 eV)

CC/N=C/[C@H](O)CC1=N[C@@H]1[SiH3] < C=C1C([SiH3])N1N(CC)CC=O < C=C1C([SiH3])N1N(/C=C/O)CC
0.00, 1.28, 1.52

C=CC(F)=C=C=S < FC1=CCC1=C=S < C=C=C(F)C#CS < FC1=CCSC#C1
0.00, 0.22, 1.14, 1.24

C=C/N=C(\C)C(=O)OC < C=C/N=C(/C)C(=O)OC < C=C=NC(C)C(=O)OC < C=C1NC1(C)C(=O)OC
0.00, 0.03, 0.34, 0.71

C[C@]1(O)N=C[C@@H](CBr)N1 < C/C(O)=N/C(C=N)CBr < CC(=O)N1[C@H](N)[C@H]1CBr < C=C(O)NC(C=N)CBr
0.00, 0.13, 0.59, 0.87